Computed reactant, transition state and product (electronic energies, gas phase; machine-learned potential, ±5 kJ/mol)

C=C1COC1(C)C#CC → C=C(C#CC)C(=C)CO

Reactant (Å):
C 0.1 -1.3 2.1
C 0.5 -1.2 0.9
C 1.7 -1.6 0.1
O 1.1 -1.1 -1.2
C -0.1 -0.6 -0.4
C -1.4 -1.3 -0.9
C -0.2 0.8 -0.5
C -0.2 2.0 -0.5
C -0.3 3.5 -0.5
H 0.7 -1.8 2.9
H -0.9 -0.9 2.4
H 2.6 -1.0 0.3
H 2.0 -2.6 0.0
H -1.2 -2.4 -0.9
H -2.2 -1.0 -0.3
H -1.6 -0.9 -1.9
H -0.0 3.9 0.4
H 0.3 3.9 -1.3
H -1.3 3.8 -0.8

Transition state (Å), 225 kJ/mol above it:
C -1.6 -1.5 0.1
C -0.3 -1.3 0.3
C 0.6 -2.1 1.3
O 1.9 -1.7 1.1
C 0.5 -0.3 -0.4
C 1.5 -0.6 -1.4
C 0.0 1.1 -0.3
C -0.3 2.2 -0.1
C -0.7 3.6 0.2
H -2.1 -2.3 0.7
H -2.2 -0.9 -0.5
H 0.6 -3.2 1.2
H 0.2 -1.8 2.3
H 1.0 -0.9 -2.3
H 2.1 -1.4 -1.1
H 2.1 0.3 -1.7
H -0.5 3.9 1.2
H -0.2 4.3 -0.5
H -1.8 3.7 -0.0

Product (Å), at -51 kJ/mol:
C -1.3 -2.2 -0.9
C -0.5 -1.3 -0.3
C -0.1 -1.5 1.2
O 1.3 -1.5 1.3
C 0.1 -0.1 -1.0
C 0.6 -0.2 -2.3
C 0.2 1.1 -0.3
C 0.2 2.1 0.4
C 0.3 3.3 1.2
H -1.6 -3.1 -0.4
H -1.6 -2.0 -1.9
H -0.5 -2.4 1.5
H -0.5 -0.7 1.7
H 0.6 -1.2 -2.8
H 1.7 -0.7 1.1
H 0.9 0.7 -2.8
H 0.7 3.1 2.2
H 0.9 4.0 0.7
H -0.7 3.7 1.4

Bond lengths, start to saddle to product (Å; atoms in order): O4–C5 1.46, 2.52, 2.98; C6–H15 1.09, 1.09, 3.57; O4–H15 3.39, 2.21, 0.96